Computed reactions and their energies (gas phase, electronic energies; reactants and products apart; closed-shell steps only; ±0.6 kcal/mol)

product, reaction energy (kcal/mol)

O=N[C@@H]1NOC[C@]12C[C@H]2S
C[C@@]1(C=S)CON[C@H]1N=O	-7.8
O=N[C@@H]1NOC[C@@H]1CC=S	-5.8

C[C@H](Cl)S[C@@H](C)[SiH3]
C=CSC(C)[SiH3].Cl	20.0
CC[SiH2]SC(C)Cl	-23.5
C[C@H](SCl)[C@@H](C)[SiH3]	4.4
C=C[SiH3].CC(S)Cl	25.2
CCSC(Cl)C[SiH3]	0.2

CC(C)CN1NCN(C)C1=O
CC(C)CN1[N-]C[NH+](C)C1=O	46.8
C[C@@H]1CN2NCN(C)[C@]2(O)C1	17.3
C=CC.CN1CNN(C)C1=O	27.7

C=C1CCS[C@@H]2N[C@]12C
C=C1CCSC1(C)C=N	-13.2
C=C1CCSC(N)=C1C	-20.1
C=C(CCS)C1(C)C=N1	27.3
C=CC(=C)[C@@]1(C)N[C@H]1S	17.6
C/C(C=N)=C1\CCSC1	-15.4
C[C@]12CCS[C@@H]3N1[C@@]32C	9.6

C/C(S)=C(\CP)C(C)C
CC(=S)C(CP)C(C)C	-2.1
C=C(C(C)C)C(C)(P)S	3.9
C=C(S)C(=C)C(C)C.P	26.2
CC(C)[C@@]1([C@H](C)S)CP1	-0.9
C.C/C=C(\CP)C(C)=S	12.8
C=C=C(CP)C(C)C.S	33.2

C=C1CC(C)P1N
C=CCC(=C)PN	9.1
C/C=C/C(C)=P/N	-0.8

FC1=CC(Br)S1
FC(=S)/C=C/Br	-12.2
FC1(Br)C=CS1	2.4
F[C]/C=C\SBr	44.8
FC1=[S+][C-](Br)C1	38.1

Cc1cc(N)no1
Cc1cc(=N)[nH]o1	18.9
CC1=C=C(N)NO1	55.5

C/C(S)=C1\CC1O
C=C1[C@@H](O)[C@]1(C)S	3.8

C=C/N=C/P(N)CC
CCP(N)C1CC=N1	6.7

CC(=O)C1CP1.CC1=NC1CCl
C=C(O[C@@]1(C)N[C@@H]1CCl)[C@@H]1CP1	-5.2

ClCC1(Br)CC1.S=C1CC=NO1
S[C@@]1([C@H](Cl)C2(Br)CC2)CC=NO1	-11.9